Lowest calculated barriers found (electronic energies, gas phase; reactants and products apart; closed-shell steps only)

Reactions of CN[C@@](O)(C=O)[C@@H](C)S

| product | reaction energy (kcal/mol) | barrier (kcal/mol) | kind |
|---|---|---|---|
| C[NH2+][C@@](O)(C=O)[C@@H](C)[S-] | 12.4 ± 0.6 | 14.2 ± 0.6 | [1,4] hydrogen shift |
| C/N=C(\C=O)C(C)S.O | 16.4 ± 0.6 | 62.2 ± 0.6 | loss of water |
| C/N=C(/C=O)C(C)S.O | 13.3 ± 0.6 | 62.8 ± 0.6 | loss of water |

---

Reactions of C=C1SC1(C)SCBr

| product | reaction energy (kcal/mol) | barrier (kcal/mol) | kind |
|---|---|---|---|
| CC1(SCBr)CC1=S | 9.2 ± 0.6 | 30.0 ± 0.6 | [1,3] shift of a group |
| C/C(SCBr)=C1\CS1 | -0.3 ± 0.6 | 34.8 ± 2.1 | [1,3] shift of a group |
| C=C(SCBr)C(C)=S | -7.9 ± 0.6 | 49.6 ± 0.6 |  |
| CC1=C(C)S1.S=CBr | 38.7 ± 0.6 | 51.7 ± 2.1 |  |
| CC(=S)C(=S)CCBr | -13.6 ± 0.6 | 67.0 ± 2.1 |  |

---

Reactions of CPC(C)(C)C(C)NN

| product | reaction energy (kcal/mol) | barrier (kcal/mol) | kind |
|---|---|---|---|
| CC(C)=C(C)NN.CP | 21.4 ± 0.7 | 70.1 ± 0.6 |  |
| CPC(C)(C)C(C)=N.N | -17.0 ± 0.6 | 70.7 ± 0.7 | loss of ammonia |
| CC1NP(C)C1(C)C.N | -20.4 ± 0.6 | 76.8 ± 2.1 | loss of ammonia |
| C/C=N\N.CPC(C)C | 9.8 ± 0.6 | 96.8 ± 0.7 |  |

---

Reactions of C#CB(C)C#N.N#CC1N=C1F

| product | reaction energy (kcal/mol) | barrier (kcal/mol) | kind |
|---|---|---|---|
| CB(C#N)/C(=C/C#N)C1(F)C=N1 | -41.9 ± 0.8 | 35.0 ± 0.8 |  |
| CB(C#N)/C=C/N=C=C1N=C1F | 4.6 ± 0.9 | 42.8 ± 0.8 | addition |
| C#CB(C)/C=N/N=C=C1N=C1F | 60.3 ± 0.8 | 74.8 ± 0.9 | addition |

---

Reactions of COC1=CC(N)(O)C1

| product | reaction energy (kcal/mol) | barrier (kcal/mol) | kind |
|---|---|---|---|
| C=C(/C=C(/N)O)OC | -16.1 ± 0.6 | 32.1 ± 0.6 | ring opening |
| C=C(/C=C(\N)O)OC | -13.3 ± 0.6 | 32.5 ± 0.6 | ring opening |
| COC1=CC(=O)C1.N | 1.7 ± 0.6 | 44.3 ± 0.6 | loss of ammonia |
| C=C(CC(N)=O)OC | -32.3 ± 0.6 | 47.8 ± 0.7 |  |

---

Reactions of C[C@@H]1CP[C@H](SCCN)O1

| product | reaction energy (kcal/mol) | barrier (kcal/mol) | kind |
|---|---|---|---|
| CC(O)C/P=C\SCCN | 7.2 ± 0.7 | 60.9 ± 0.7 |  |
| C=CCPC(O)SCCN | 17.0 ± 0.7 | 72.0 ± 0.7 |  |
| C=CN.C[C@@H]1CP[C@H](S)O1 | 20.1 ± 0.7 | 78.7 ± 0.7 |  |